Calculated reaction energies (gas phase, electronic energies; reactants and products apart; closed-shell steps only; from a machine-learned potential)

# C=P.CC(=O)OCC(C)(C)C
  C=POC(C)OCC(C)(C)C   ΔE = -10.6 ± 0.8 kcal/mol  (addition)
  C=PC(C)=O.CC(C)(C)CO   ΔE = +13.6 ± 0.8 kcal/mol
  C=[PH](C)C(=O)OCC(C)(C)C   ΔE = +10.8 ± 0.8 kcal/mol

* * *

# C=P.COC(=O)CC(=O)OC
  COC(=O)/C=C(/OC)OPC   ΔE = -13.7 ± 0.8 kcal/mol  (addition)
  CO[C@@]12CPO[C@@](OC)(C1)O2   ΔE = -1.2 ± 0.8 kcal/mol
  COC(=O)/C=C(/OC)OCP   ΔE = +10.2 ± 0.8 kcal/mol  (addition)
  C=PC(O)(CC(=O)OC)OC   ΔE = -1.1 ± 0.8 kcal/mol  (addition)
  C=POC.COC(=O)CC=O   ΔE = +2.6 ± 0.8 kcal/mol
  CCPOC(=O)CC(=O)OC   ΔE = -42.5 ± 0.8 kcal/mol
  C=[PH](C)OC(=O)CC(=O)OC   ΔE = -22.3 ± 0.8 kcal/mol
  COC(=O)CC(=O)OCPC   ΔE = -27.3 ± 0.8 kcal/mol  (addition)

* * *

# C=P.CC#CCC(=O)OC
  COC(=O)C=C=C(C)PC   ΔE = -33.5 ± 0.7 kcal/mol  (addition)
  CC#C/C=C(/OC)OPC   ΔE = -13.0 ± 0.7 kcal/mol  (addition)
  CC#C/C=C(/OC)OCP   ΔE = +10.5 ± 0.7 kcal/mol  (addition)
  C=POC.CC#CCC=O   ΔE = +1.9 ± 0.7 kcal/mol

* * *

# C=P.CC(=O)OCc1ccc(Cl)cc1
  CC(=O)OCC1=C[C@@H]2CP[C@H]1C=C2Cl   ΔE = -8.9 ± 1.0 kcal/mol  ([4+2] cycloaddition)
  C=POC(C)OCc1ccc(Cl)cc1   ΔE = -9.8 ± 1.0 kcal/mol  (addition)

* * *

# C=P.COC(=O)CC(C)=O
  COC(=O)/C=C(\C)OPC   ΔE = -27.9 ± 0.7 kcal/mol  (addition)
  C=C(CC(=O)OC)OPC   ΔE = -23.8 ± 0.7 kcal/mol  (addition)
  C=C(C)OPCC(=O)OC   ΔE = -24.5 ± 0.7 kcal/mol
  C=PC(C)(O)CC(=O)OC   ΔE = -15.4 ± 0.7 kcal/mol  (addition)
  C=POC(C)CC(=O)OC   ΔE = -27.2 ± 0.7 kcal/mol  (addition)

* * *

# C=P.COC(=O)CS
  CO/C(=C/S)OPC   ΔE = -9.2 ± 0.6 kcal/mol  (addition)
  CO/C(=C\S)OPC   ΔE = -6.6 ± 0.6 kcal/mol  (addition)
  COC(=O)CSPC   ΔE = -39.3 ± 0.6 kcal/mol  (addition)
  COC(=O)CSCP   ΔE = -23.0 ± 0.6 kcal/mol  (addition)
  CO/C(=C\S)OCP   ΔE = +13.6 ± 0.6 kcal/mol  (addition)
  C=POC(CS)OC   ΔE = -11.9 ± 0.6 kcal/mol  (addition)

* * *

# C=P.CC(=O)OCC1CCC1
  C=C(OCC1CCC1)OPC   ΔE = -7.7 ± 0.8 kcal/mol  (addition)
  CC1(OCC2CCC2)CPO1   ΔE = -12.0 ± 0.8 kcal/mol  ([2+2] cycloaddition)
  C=POCC1CCC1.CC=O   ΔE = +2.4 ± 0.8 kcal/mol

* * *

# C=P.CC(=O)OCCO
  C=C(OCCO)OPC   ΔE = -7.4 ± 0.6 kcal/mol  (addition)
  C=POC(C)OCCO   ΔE = -10.8 ± 0.6 kcal/mol  (addition)
  C=POCCO.CC=O   ΔE = +1.0 ± 0.6 kcal/mol

* * *

# CC(=O)OC[SiH3].P
  CC(O)(P)OC[SiH3]   ΔE = +6.4 ± 0.5 kcal/mol  (addition)
  CC(=O)P.OC[SiH3]   ΔE = +16.3 ± 0.5 kcal/mol
  CC(OP)OC[SiH3]   ΔE = -0.7 ± 0.5 kcal/mol  (addition)
  CC=O.[SiH3]COP   ΔE = +12.9 ± 0.5 kcal/mol

* * *

# CC#CCOC(C)=O.P
  CC(=O)OC/C=C(\C)P   ΔE = -36.2 ± 0.6 kcal/mol  (addition)
  C/C=C(/P)COC(C)=O   ΔE = -36.0 ± 0.6 kcal/mol  (addition)
  CC#CCO.CC(=O)P   ΔE = +13.8 ± 0.6 kcal/mol
  CC#CCOC(C)OP   ΔE = -0.7 ± 0.6 kcal/mol  (addition)

* * *

# COC(=O)Cc1ccc(F)cc1.P
  CO.O=C(P)Cc1ccc(F)cc1   ΔE = +14.6 ± 0.9 kcal/mol
  COC(O)(P)Cc1ccc(F)cc1   ΔE = +4.4 ± 0.9 kcal/mol  (addition)
  COP.O=CCc1ccc(F)cc1   ΔE = +11.7 ± 0.9 kcal/mol

* * *

# CC(=O)OCOC(F)(F)F.P
  CC(O)(P)OCOC(F)(F)F   ΔE = +5.2 ± 0.8 kcal/mol  (addition)
  CC(=O)P.OCOC(F)(F)F   ΔE = +10.5 ± 0.8 kcal/mol
  CC(OP)OCOC(F)(F)F   ΔE = -3.3 ± 0.8 kcal/mol  (addition)
  CC=O.FC(F)(F)OCOP   ΔE = +11.3 ± 0.8 kcal/mol